Computed reactions, easiest found (gas phase, no zero-point energy; products apart; machine-learned potential)

reaction, reaction energy, barrier (kcal/mol)
C/C(S)=N/C(C)ON=S -> C/C=N/C(C)=S.O=[NH+][S-] | +11.8 ± 0.6 | 21.1 ± 0.6
C/C(S)=N/C(C)ON=S -> CC1=NC(C)O[NH+]([S-])S1 | +10.5 ± 0.7 | 23.8 ± 2.1
C/C(S)=N/C(C)ON=S -> CC(=S)N1SNOC1C | -8.5 ± 0.6 | 24.1 ± 0.7
C/C(S)=N/C(C)ON=S -> C/C=N/C(C)=S.ON=S | +13.7 ± 0.6 | 26.8 ± 0.6
C/C(S)=N/C(C)ON=S -> C/C=N/C(C)(S)SN=O | -1.8 ± 0.6 | 34.0 ± 0.6